Lowest calculated barriers found (electronic energies, gas phase; products apart; machine-learned potential)

CCOC(N)SS
  CCOC([NH3+])S[S-]   barrier 25.6 ± 0.5 kcal/mol, ΔE +18.1 ± 0.5 kcal/mol  ([1,4] hydrogen shift)
  CCOC=N.SS   barrier 31.9 ± 0.5 kcal/mol, ΔE +11.5 ± 0.5 kcal/mol
  CCO.N=CSS   barrier 56.7 ± 0.5 kcal/mol, ΔE +13.5 ± 0.5 kcal/mol  (loss of ethanol)
  CCOS.NC=S   barrier 66.0 ± 0.5 kcal/mol, ΔE +25.7 ± 0.5 kcal/mol
  C=C.NC(O)SS   barrier 71.4 ± 0.5 kcal/mol, ΔE +18.4 ± 0.5 kcal/mol  (loss of ethylene)


CP1CC(C(C)(C)C2=[O+][BH2-]2)S1
  CP1C[C@H](C(C)(C)[C@H]2BO2)S1   barrier 40.1 ± 0.8 kcal/mol, ΔE -17.9 ± 0.8 kcal/mol  ([1,2] hydrogen shift)
  CP1CC2[S+]3[BH2-]C3(O1)C2(C)C   barrier 47.6 ± 0.8 kcal/mol, ΔE -2.9 ± 0.8 kcal/mol
  C=CC(C)(C)C1=[O+][BH2-]1.CP=S   barrier 61.6 ± 2.1 kcal/mol, ΔE +26.1 ± 0.8 kcal/mol  (retro-[2+2] cycloaddition)
  BC(=O)C(C)(C)C=S.C=PC   barrier 66.0 ± 0.8 kcal/mol, ΔE +47.7 ± 0.8 kcal/mol
  CPCC(=S)C(C)(C)C1=[O+][BH2-]1   barrier 72.9 ± 0.8 kcal/mol, ΔE +19.9 ± 0.8 kcal/mol


C=C1COC(C)(S)N1
  C=C1COC(C)([S-])[NH2+]1   barrier 34.3 ± 0.6 kcal/mol, ΔE +26.4 ± 0.6 kcal/mol  ([1,3] hydrogen shift)
  CC1=[NH+]C(C)([S-])OC1   barrier 35.9 ± 0.6 kcal/mol, ΔE +15.2 ± 0.6 kcal/mol  ([1,5] hydrogen shift)
  C=C1COC(=C)N1.S   barrier 37.4 ± 0.6 kcal/mol, ΔE +18.5 ± 0.6 kcal/mol  (loss of hydrogen sulfide)
  C=C(CO)NC(C)=S   barrier 39.1 ± 0.6 kcal/mol, ΔE -2.5 ± 0.6 kcal/mol
  CC(=N)COC(C)=S   barrier 52.5 ± 0.6 kcal/mol, ΔE -3.5 ± 0.6 kcal/mol
  C=C(CO)/N=C(/C)S   barrier 60.8 ± 0.6 kcal/mol, ΔE +5.4 ± 0.6 kcal/mol
  C=C(S)OCC(C)=N   barrier 66.0 ± 0.6 kcal/mol, ΔE +14.4 ± 0.6 kcal/mol


C=NC(N)(CF)SC
  C/N=C(\N)CF.C=S   barrier 39.1 ± 0.6 kcal/mol, ΔE +15.4 ± 0.6 kcal/mol
  C=NC(=N)CF.CS   barrier 46.6 ± 0.6 kcal/mol, ΔE +15.0 ± 0.6 kcal/mol  (loss of methanethiol)
  C=NC(N)(F)CSC   barrier 50.0 ± 0.6 kcal/mol, ΔE -10.5 ± 0.6 kcal/mol
  C=N.CSC(=N)CF   barrier 65.7 ± 0.6 kcal/mol, ΔE +13.7 ± 0.6 kcal/mol
  C=NC([NH3+])([CH-]F)SC   barrier 73.8 ± 0.6 kcal/mol, ΔE +67.6 ± 0.6 kcal/mol  ([1,3] hydrogen shift)


CC1CC=C1C#CBr
  C=C/C(C#CBr)=C/C   barrier 34.2 ± 0.6 kcal/mol, ΔE -9.9 ± 0.6 kcal/mol  (ring opening)
  C=CCC=C=C=CBr   barrier 52.1 ± 0.6 kcal/mol, ΔE +0.3 ± 0.6 kcal/mol
  BrC#C[C@]12CC[C@H]1C2   barrier 79.5 ± 2.1 kcal/mol, ΔE +7.6 ± 0.6 kcal/mol
  C[C@]12C[C@H]1C2=C=CBr   barrier 79.6 ± 0.6 kcal/mol, ΔE +18.8 ± 0.6 kcal/mol
  CC1CC=C=C=C1Br   barrier 85.4 ± 0.6 kcal/mol, ΔE +18.8 ± 0.6 kcal/mol  ([1,3] shift of a group)


C=C=CC(=O)N=C
  C#CCCN=C=O   barrier 29.3 ± 0.5 kcal/mol, ΔE -13.2 ± 0.5 kcal/mol  ([3,3] sigmatropic shift)
  C#C/C=C(\O)N=C   barrier 47.0 ± 0.6 kcal/mol, ΔE +8.4 ± 0.5 kcal/mol  ([1,5] hydrogen shift)
  C#N.C=CC=C=O   barrier 48.4 ± 0.5 kcal/mol, ΔE -0.4 ± 0.5 kcal/mol  (loss of hydrogen cyanide)
  C#C/C=C(/[O-])[NH+]=C   barrier 51.6 ± 0.5 kcal/mol, ΔE +22.6 ± 0.6 kcal/mol  ([1,5] hydrogen shift)